[1,4] shift of a group: 6 computed examples (electronic energies, gas phase; closed-shell steps only; machine-learned potential)

barrier, reaction energy in eV
C=C(OC)/C(OO)=C(/C)N | CO/C(CO)=C(/[O-])C(C)=[NH2+] | 0.45 ± 0.09 | -2.01 ± 0.03
COC[O+](CCN)[B-](F)(F)F | COC[NH2+]CCO[B-](F)(F)F | 1.68 ± 0.03 | -0.15 ± 0.03
CN1C(N)N1C#CCl | CN1C(Cl)=[C-]/[N+]1=C\N | 2.32 ± 0.03 | 0.54 ± 0.02
CC(C)C(=O)C1=CS1 | CC(C)C1=[O+]C=C1[S-] | 1.61 ± 0.03 | 1.36 ± 0.09
C/C([O-])=C\C(=O)CS(C)(=O)=O | CC(=O)C(C)C(=O)CS(=O)[O-] | 2.72 ± 0.03 | -0.34 ± 0.03
CC(=O)[C@]1(C)CNC[C@H](Br)O1 | CC(=O)C(C)([O-])C[NH+]1CC1Br | 3.48 ± 0.04 | 2.77 ± 0.03